Ring opening, calculated (gas phase, electronic energies)

barrier, reaction energy in kcal/mol
C#CC1C=C(c2ccc(F)cc2)C1>>C#C/C=C/C(=C)c1ccc(F)cc1  30.5 ± 0.9  -9.0 ± 0.9
CC(=O)CC1=CCC1>>C=CC(=C)CC(C)=O  36.5 ± 0.5  -10.3 ± 0.3
O=C(O)CC1=CC(C2CC2)C1>>C=C(/C=C/C1CC1)CC(=O)O  33.1 ± 0.5  -9.5 ± 0.5
FCC1C=CC1>>C=C/C=C/CF  34.8 ± 0.5  -10.6 ± 0.4
CC(C)(C)C1=CC(O)C1>>C=C(/C=C/O)C(C)(C)C  28.4 ± 0.4  -6.8 ± 0.4
Nc1ccc(C2C=C(CCO)C2)cc1>>C=C(/C=C/c1ccc(N)cc1)CCO  29.5 ± 1.0  -13.0 ± 1.0
CS(=O)(=O)C1=CC(CCO)C1>>C=C(/C=C/CCO)S(C)(=O)=O  34.5 ± 0.8  -11.2 ± 0.8
CSC1C=C(C#N)C1>>C=C(C#N)/C=C/SC  28.1 ± 0.6  -11.5 ± 0.6
FC(F)(F)C1C=C(Br)C1>>C=C(Br)/C=C/C(F)(F)F  37.9 ± 0.6  -6.5 ± 0.6
ClC1=CCC1>>C=CC(=C)Cl  36.1 ± 0.5  -9.0 ± 0.4